Computed barriers and reaction energies (gas phase, no zero-point energy; products apart; closed-shell steps only; from a machine-learned potential)

reactant: C[N:1]1[CH2:2]OC(=O)C[O:3]1
product: C/[N:1]=[CH:2]\OC(=O)C[OH:3]
bonds: broken N1-O3, C2-H4; formed O3-H4
barrier: 252 ± 9 kJ/mol
reaction energy: -133 ± 2 kJ/mol

reactant: C[N:1]1COC(=O)[CH2:2]O1
product: C[NH+:1]1COC([O-])=[CH:2]O1
bonds: broken C2-H3; formed N1-H3
barrier: 257 ± 2 kJ/mol
reaction energy: 232 ± 2 kJ/mol

reactant: O=C1C[O:3][N:2]([CH3:1])CO1
product: O=C(C[OH:3])OC[N:2]=[CH2:1]
bonds: broken C1-H4, N2-O3; formed O3-H4
barrier: 259 ± 2 kJ/mol
reaction energy: -111 ± 2 kJ/mol

reactant: CN1OC[C:3](=O)[O:2][CH2:1]1
product: CN(OC[CH:3]=O)[CH:1]=[O:2]
bonds: broken C1-H4, O2-C3; formed C3-H4
barrier: 317 ± 2 kJ/mol
reaction energy: 39 ± 2 kJ/mol

reactant: C[N:1]1[CH2:2]OC(=O)C[O:3]1
product: C[NH:1][CH:2]1OC(=O)C[O:3]1
bonds: broken N1-O3, C2-H4; formed N1-H4, C2-O3
barrier: 321 ± 2 kJ/mol
reaction energy: -170 ± 2 kJ/mol

reactant: C[N:1]1COC(=O)[CH2:2][O:3]1
product: C[N:1]1COC(=O)[CH:2]1[OH:3]
bonds: broken N1-O3, C2-H4; formed N1-C2, O3-H4
barrier: 355 ± 9 kJ/mol
reaction energy: -156 ± 2 kJ/mol

* * *

reactant: CC/C([PH2:1])=[C:2](\C)SC
product: CCC(=[PH:1])[CH:2](C)SC
bonds: broken P1-H3; formed C2-H3
barrier: 262 ± 2 kJ/mol
reaction energy: 4 ± 2 kJ/mol

reactant: CC/C(=C(\C)[S:2][CH3:3])[PH2:1]
product: CC/C(=C(\C)[SH:2])[PH:1][CH3:3]
bonds: broken P1-H4, S2-C3; formed P1-C3, S2-H4
barrier: 268 ± 9 kJ/mol
reaction energy: -23 ± 2 kJ/mol

reactant: CC/C(=C(\C)[S:2][CH3:3])[PH2:1]
product: CCC(C(C)=[S:2])=[PH:1].[CH4:3]
bonds: broken P1-H4, S2-C3; formed C3-H4
barrier: 268 ± 2 kJ/mol
reaction energy: 49 ± 2 kJ/mol

reactant: CC/C(P)=[C:1](\[CH3:2])[S:3]C
product: CCC(P)=[C:1]=[CH2:2].C[SH:3]
bonds: broken C1-S3, C2-H4; formed S3-H4
barrier: 339 ± 2 kJ/mol
reaction energy: 150 ± 2 kJ/mol